Computed reactions, easiest found (gas phase, electronic energies; reactants and products apart)

reaction, barrier, reaction energy (kcal/mol)
CC[C@@H]1C(=O)N[C@H]1CN>>CC/C=C/CN.N=C=O,49.3 ± 0.6,+12.8 ± 0.6
CC[C@@H]1C(=O)N[C@H]1CN>>CC[C@@H]1C(=O)NC[C@@H]1N,57.6 ± 0.6,-17.6 ± 0.6
CC[C@@H]1C(=O)N[C@H]1CN>>CC[C@@H]1C(O)=N[C@H]1CN,63.3 ± 0.6,+15.3 ± 0.6
CC[C@@H]1C(=O)N[C@H]1CN>>CCC=C=O.N=CCN,63.5 ± 0.6,+37.7 ± 0.6
CC[C@@H]1C(=O)N[C@H]1CN>>CCCC1CNC(=O)N1,72.3 ± 0.6,-24.2 ± 0.6
CC[C@@H]1C(=O)N[C@H]1CN>>CC[C@H]1[C@H](CN)N1C=O,96.5 ± 2.1,+21.4 ± 0.6
CC[C@@H]1C(=O)N[C@H]1CN>>CCCC(CN)N=C=O,98.6 ± 0.6,-6.9 ± 0.6
CCC1(O)CO[SiH2]C1>>C=C(CC)CO[SiH2]O,42.1 ± 0.6,-18.8 ± 0.6
CCC1(O)CO[SiH2]C1>>CCC1=CO[SiH2]C1.O,70.8 ± 0.6,+11.0 ± 0.6
CCC1(O)CO[SiH2]C1>>CCC(C)(O)C[SiH]=O,84.6 ± 0.6,+9.9 ± 0.6
CCC1(O)CO[SiH2]C1>>CCC(=O)C[SiH2]OC,84.7 ± 0.6,+2.6 ± 0.6
CCC1(O)CO[SiH2]C1>>CC.O=C1CO[SiH2]C1,87.9 ± 0.6,+12.2 ± 0.6
COC(N)F.P[SiH]1CC1>>CC[Si@@H](P)N[C@H](F)OC,31.4 ± 0.6,-53.4 ± 0.6